Calculated reactions, lowest barriers found (gas phase, electronic energies; relative to separate molecules; products apart, ions in contact; closed-shell steps only; machine-learned potential)

{"reactant": "CSC1SC=CCC1=O", "reactions_kj_mol": [{"product": "C=S.OC1=CSC=CC1", "reaction_energy": 147, "barrier": 191, "error": 3}, {"product": "CSC1S[C]CCC1=O", "reaction_energy": 181, "barrier": 271, "error": 3, "type": "[1,2] hydrogen shift"}, {"product": "CSC1SC=CC=C1O", "reaction_energy": 21, "barrier": 274, "error": 3, "type": "[1,3] hydrogen shift"}, {"product": "CSCC(=O)/C=C\\C=S", "reaction_energy": 66, "barrier": 329, "error": 3}, {"product": "CC1SSC=CCC1=O", "reaction_energy": -21, "barrier": 340, "error": 3}]}

* * *

{"reactant": "C=CN1COCCS1", "reactions_kj_mol": [{"product": "C/C=N\\COCC=S", "reaction_energy": 44, "barrier": 209, "error": 2}, {"product": "C=C/N=C/OCCS", "reaction_energy": -19, "barrier": 251, "error": 9}, {"product": "C/C=N/COCC=S", "reaction_energy": 32, "barrier": 257, "error": 2}, {"product": "C[CH-][N+]1=COCCS1", "reaction_energy": 174, "barrier": 259, "error": 3, "type": "[1,4] hydrogen shift"}, {"product": "C=CNCOCC=S", "reaction_energy": 47, "barrier": 303, "error": 2}, {"product": "C=CSN(C=C)CO", "reaction_energy": 44, "barrier": 325, "error": 2}, {"product": "[CH-]=C[NH+]1COCCS1", "reaction_energy": 314, "barrier": 325, "error": 2, "type": "[1,3] hydrogen shift"}, {"product": "C[C@@H]1[C@@H]2CSN1CO2", "reaction_energy": -48, "barrier": 393, "error": 2}]}

* * *

{"reactant": "O=C(O)C1CC=CC1", "reactions_kj_mol": [{"product": "O=C1O[C@@H]2CC[C@H]1C2", "reaction_energy": -11, "barrier": 279, "error": 1}, {"product": "C=CC1CC=C(O)O1", "reaction_energy": 144, "barrier": 311, "error": 1, "type": "[3,3] sigmatropic shift"}, {"product": "C1=CCCC1.O=C=O", "reaction_energy": -16, "barrier": 323, "error": 1, "type": "loss of carbon dioxide"}, {"product": "OC1(O)[C@@H]2C=C[C@H]1C2", "reaction_energy": 200, "barrier": 323, "error": 1}, {"product": "OC(O)=C1CC=CC1", "reaction_energy": 104, "barrier": 324, "error": 1, "type": "[1,3] hydrogen shift"}, {"product": "O.O=C=C1CC=CC1", "reaction_energy": 161, "barrier": 345, "error": 1, "type": "loss of water"}]}

* * *

{"reactant": "C=CCC(O)/C=C/C", "reactions_kj_mol": [{"product": "C/C=C/C=O.C=CC", "reaction_energy": 42, "barrier": 177, "error": 1, "type": "loss of propene"}, {"product": "C=CCC(C)/C=C\\O", "reaction_energy": 0, "barrier": 195, "error": 2, "type": "[3,3] sigmatropic shift"}, {"product": "CC1C=C(O)CCC1", "reaction_energy": -109, "barrier": 283, "error": 2}, {"product": "C=C/C=C/C=C/C.O", "reaction_energy": 18, "barrier": 289, "error": 1, "type": "loss of water"}, {"product": "C[C@@H]1CC=C[C@H](O)C1", "reaction_energy": -89, "barrier": 289, "error": 1}, {"product": "C/C=C/C1CCCO1", "reaction_energy": -35, "barrier": 327, "error": 1}, {"product": "C=CCC=C=CC.O", "reaction_energy": 106, "barrier": 338, "error": 1, "type": "loss of water"}]}

* * *

{"reactant": "BrC1CCN=N1.C=C1CCO1", "reactions_kj_mol": [{"product": "C[C@@]1(N2N=CC[C@H]2Br)CCO1", "reaction_energy": -136, "barrier": 132, "error": 3, "type": "addition"}, {"product": "CC1(N2CCC(Br)=N2)CCO1", "reaction_energy": -115, "barrier": 139, "error": 4, "type": "addition"}, {"product": "BrC1=NN(CC2CCO2)CC1", "reaction_energy": -79, "barrier": 193, "error": 3, "type": "addition"}]}

* * *

{"reactant": "C=COC(C)(Br)CC(C)=N", "reactions_kj_mol": [{"product": "Br.C=COC(=C)CC(C)=N", "reaction_energy": 88, "barrier": 156, "error": 3, "type": "loss of hydrogen bromide"}, {"product": "C=CO/C(C)=C\\C(C)=[NH2+].[Br-]", "reaction_energy": 35, "barrier": 161, "error": 3, "type": "loss of bromide"}, {"product": "CC(=N)/C=C(\\C)Br.CC=O", "reaction_energy": 34, "barrier": 209, "error": 3, "type": "loss of acetaldehyde"}, {"product": "C=C(Br)CC(C)=N.CC=O", "reaction_energy": 41, "barrier": 211, "error": 3, "type": "loss of acetaldehyde"}, {"product": "CC(=N)/C=C(/C)Br.CC=O", "reaction_energy": 33, "barrier": 226, "error": 3, "type": "loss of acetaldehyde"}, {"product": "C=COC(C)(Br)/C=C(\\C)N", "reaction_energy": 13, "barrier": 262, "error": 3, "type": "[1,3] hydrogen shift"}, {"product": "C=C(Br)CC(C)=N.C=CO", "reaction_energy": 80, "barrier": 294, "error": 3}]}

* * *

{"reactant": "C[C@@]1(S)O[C@H]2C[C@@]2(NO)O1", "reactions_kj_mol": [{"product": "CC(=S)O[C@]1(NO)C[C@@H]1O", "reaction_energy": -11, "barrier": 164, "error": 3}, {"product": "CC(=S)O[C@H]1C[C@]1(O)NO", "reaction_energy": -11, "barrier": 169, "error": 3}, {"product": "C[C@@](O)(S)O[C@H]1C/C1=N/O", "reaction_energy": 38, "barrier": 285, "error": 3}, {"product": "CC1(S)OCC/C(=N\\O)O1", "reaction_energy": -109, "barrier": 310, "error": 9}]}

* * *

{"reactant": "CSC(=S)C(C)(O)CCl", "reactions_kj_mol": [{"product": "C[SH]1=[O+]C(C)(CCl)C=1[S-]", "reaction_energy": 256, "barrier": 269, "error": 3}, {"product": "CSC(=S)/C(C)=C/Cl.O", "reaction_energy": 65, "barrier": 315, "error": 3, "type": "loss of water"}, {"product": "[CH2-][S+]1SC1C(C)(O)CCl", "reaction_energy": 162, "barrier": 325, "error": 9}, {"product": "C=C(CCl)C(=S)SC.O", "reaction_energy": 79, "barrier": 340, "error": 3, "type": "loss of water"}, {"product": "CC(=O)CCl.CSC=S", "reaction_energy": 77, "barrier": 370, "error": 9}, {"product": "CCl.CSC(=S)C(C)=O", "reaction_energy": 84, "barrier": 405, "error": 3, "type": "loss of chloromethane"}, {"product": "C.CSC(=S)C(=O)CCl", "reaction_energy": 69, "barrier": 417, "error": 3, "type": "loss of methane"}]}

* * *

{"reactant": "CSCC(=S)N1CC1", "reactions_kj_mol": [{"product": "CSCC1=NCCS1", "reaction_energy": -131, "barrier": 179, "error": 2, "type": "[1,3] shift of a group"}, {"product": "C=C/N=C(\\S)CSC", "reaction_energy": -41, "barrier": 182, "error": 9}, {"product": "C=C(S)N1CC1.C=S", "reaction_energy": 160, "barrier": 191, "error": 2}, {"product": "CS/C=C(\\S)N1CC1", "reaction_energy": 43, "barrier": 265, "error": 2, "type": "[1,3] hydrogen shift"}, {"product": "C1=NC1.CSCC=S", "reaction_energy": 168, "barrier": 346, "error": 2}]}

* * *

{"reactant": "C=NSNC(O)NC", "reactions_kj_mol": [{"product": "C=NS[N-]C(O)[NH2+]C", "reaction_energy": 108, "barrier": 177, "error": 2, "type": "[1,3] hydrogen shift"}, {"product": "C=NSNC=O.CN", "reaction_energy": 58, "barrier": 181, "error": 2, "type": "loss of methylamine"}, {"product": "C=NS/N=C/O.CN", "reaction_energy": 65, "barrier": 185, "error": 2, "type": "loss of methylamine"}, {"product": "C=NS/N=C\\NC.O", "reaction_energy": 41, "barrier": 193, "error": 2, "type": "loss of water"}, {"product": "CN=S.CNC(=N)O", "reaction_energy": 61, "barrier": 197, "error": 9}, {"product": "C=NS/N=C/NC.O", "reaction_energy": 29, "barrier": 201, "error": 3, "type": "loss of water"}, {"product": "C=NSN/C=N/C.O", "reaction_energy": 51, "barrier": 217, "error": 2, "type": "loss of water"}, {"product": "CNC1NSNCO1", "reaction_energy": -27, "barrier": 246, "error": 2}]}

* * *

{"reactant": "NC1(N)CC1=O", "reactions_kj_mol": [{"product": "C=C([O-])C(N)=[NH2+]", "reaction_energy": -86, "barrier": 27, "error": 2, "type": "ring opening"}, {"product": "C=C(N)N.[C-]#[O+]", "reaction_energy": -122, "barrier": 125, "error": 2, "type": "retro-[2+1] cycloaddition"}]}

* * *

{"reactant": "O=C1[C@@H]2S[C@]12F", "reactions_kj_mol": [{"product": "O=C=CC(F)=S", "reaction_energy": -208, "barrier": 120, "error": 9}, {"product": "O=C=C(F)C=S", "reaction_energy": -119, "barrier": 123, "error": 2}]}